Easiest reactions found, calculated (electronic energies, gas phase; from a machine-learned potential)

# C=C=C1C/C(=C\C)SN(N)N1
* C=CC(=N)C/C(=C\C)SN=N, activation energy 105 ± 3 kJ/mol   ΔE -131 ± 3 kJ/mol
* C=C=C(CC(=S)CC)/N=N/N, activation energy 117 ± 3 kJ/mol   ΔE -68 ± 3 kJ/mol
* C=C=C(C/C(S)=C\C)/N=N\N, activation energy 148 ± 9 kJ/mol   ΔE -28 ± 3 kJ/mol
* C=C[C@@]12C[C@]1(C=C)NN(N)S2, activation energy 156 ± 3 kJ/mol   ΔE -10 ± 3 kJ/mol
* C=CC1=NN(N)S/C(=C/C)C1, activation energy 198 ± 3 kJ/mol   ΔE -109 ± 3 kJ/mol  ([1,3] hydrogen shift)
* C=C=C(C/C(S)=C\C)/N=N/N, activation energy 219 ± 3 kJ/mol   ΔE -57 ± 3 kJ/mol